Easiest reactions found, calculated (electronic energies, gas phase; products apart; ±0.7 kcal/mol)

Reactions of CCC[C@H](N)[C@@H](S)C(=O)F
1. CCC[C@@H]1NC(=O)[C@@H]1S.F; barrier 42.5 kcal/mol   energy change 14.1 kcal/mol
2. CCCC=N.O/C(F)=C/S; barrier 43.8 kcal/mol   energy change 43.4 kcal/mol
3. CCC/C(N)=C/S.O=CF; barrier 60.2 kcal/mol   energy change 19.8 kcal/mol
4. CCCC(N)C(S)=C=O.F; barrier 62.4 kcal/mol   energy change 28.9 kcal/mol
5. CCC[C@H](N)[C@H](F)S.[C-]#[O+]; barrier 90.1 kcal/mol   energy change 17.6 kcal/mol